Easiest reactions found, calculated (electronic energies, gas phase; products apart; closed-shell steps only; machine-learned potential)

Start: Fc1ccn[nH]1
1. Fc1cc[nH]n1; Ea = 199 ± 2 kJ/mol; reaction energy -16 ± 2 kJ/mol  ([1,5] hydrogen shift)
2. FC1C=CN=N1; Ea = 241 ± 2 kJ/mol; reaction energy 122 ± 2 kJ/mol  ([1,5] hydrogen shift)
3. Fc1c[c-][nH+][nH]1; Ea = 338 ± 2 kJ/mol; reaction energy 205 ± 2 kJ/mol  ([1,2] hydrogen shift)
4. N=C=CC(=N)F; Ea = 339 ± 9 kJ/mol; reaction energy 49 ± 2 kJ/mol

Start: Cc1ccc(-c2cc[nH]n2)cc1
1. Cc1ccc(C2=N[NH2+][C-]=C2)cc1; Ea = 369 ± 4 kJ/mol; reaction energy 289 ± 4 kJ/mol  ([1,2] hydrogen shift)

Start: CS(=O)(=O)c1cc(CC#N)n[nH]1
1. C=S(=O)(O)c1cc(CC#N)n[nH]1; Ea = 269 ± 4 kJ/mol; reaction energy 198 ± 4 kJ/mol  ([1,3] hydrogen shift)

Start: N#CCc1cc(Cc2ccccc2)n[nH]1
1. C1=NC1c1cc(Cc2ccccc2)n[nH]1; Ea = 324 ± 10 kJ/mol; reaction energy 172 ± 4 kJ/mol

Start: CS(=O)(=O)c1ccn[nH]1
1. C=S(=O)(O)c1ccn[nH]1; Ea = 269 ± 3 kJ/mol; reaction energy 200 ± 3 kJ/mol  ([1,3] hydrogen shift)
2. CS(=O)(=O)C(=N)C=C=N; Ea = 374 ± 3 kJ/mol; reaction energy 96 ± 3 kJ/mol

Start: CC#Cc1cc(CC(C)=O)n[nH]1
1. C=C=O.CC#Cc1cc(C)n[nH]1; Ea = 374 ± 4 kJ/mol; reaction energy 117 ± 4 kJ/mol  (loss of ketene)